Calculated barriers (electronic energies, gas phase; relative to separate molecules; ±0.8 kcal/mol)

Reactions of C=C1C(=C)P1S.C[SiH2]/C=C/O
→ C=C1P(S)[C@]1(C)[C@H](C=O)[SiH2]C: activation energy 25.2 kcal/mol